Calculated reactions (gas phase, electronic energies; machine-learned potential, ±3 kJ/mol)

reactant: CSCC1=CCC1C
product: C=C/C(=C/C)CSC
barrier: 152 kJ/mol

reactant: CSCC1=CCC1C
product: C=C1CCC1C.C=S
barrier: 183 kJ/mol